Isomers by computed energy, eV (electronic energies, gas phase; best shapes found; machine-learned potential)

isomer,energy
CC(=O)COCOCF,0.00
O=CCCOCOCF,0.28 ± 0.03
OC/C=C\OCOCF,0.67 ± 0.03
OC/C=C/OCOCF,0.72 ± 0.03
FCOCOCC1CO1,1.18 ± 0.03
OCCCOCO[C]F,1.83 ± 0.03
[CH2-]/[O+]=C/COCOCF,3.18 ± 0.03

---

isomer,energy
C/C(N)=N\C(=C=O)[SiH2]CBr,0.00
C/C(N)=N\OC#C[SiH](C)Br,0.75 ± 0.03
C/C(N)=N\OC#C[SiH2]CBr,2.46 ± 0.03
CC(=N)NOC#C[SiH2]CBr,2.92 ± 0.03

---

isomer,energy
CO[C@@H](C)[C@@H](C)C=O,0.00
CO/C(C)=C(\C)CO,0.43 ± 0.01
C=C(CO)C(C)OC,0.50 ± 0.01
CO[C@@H](C)[C@]1(C)CO1,0.75 ± 0.01

---

isomer,energy
O=C[C@@H]1C[C@H](C2CCC2)CC1=O,0.00
C=C(/C=C\C(C=O)C(C)=O)CC,0.53 ± 0.02
CC(=O)C(C=O)/C=C\C1CCC1,0.84 ± 0.02
CC(=O)[C@@H]1[C@H](O)[C@@H]1C=C1CCC1,1.31 ± 0.02

---

isomer,energy
C#CC(C)CN(S)CS,0.00
C#CC(C)C[NH+](S)C[S-],1.20 ± 0.03
CC1CN(S)C[S+]2C[C-]12,1.33 ± 0.03

---

isomer,energy
C/C(N)=N/CNCC(O)=S,0.00
CC1(N)C(S)=CNCN1O,1.67 ± 0.03
CC1(N)C(=S)CNCN1O,1.84 ± 0.03
C=C(S)C(C)(N)N(O)C=N,2.00 ± 0.03
CC(=N)C(=S)CNCNO,2.32 ± 0.03
CC(=N)N(O)CNC[C]S,4.30 ± 0.03